Calculated reactions and barriers (electronic energies, gas phase; products apart; closed-shell steps only)

CO/[C:1](Cl)=C/[CH2:2][CH:3](C)[CH3:4]>>CO[CH:1](Cl)C=[CH2:2].C[CH:3]=[CH2:4]
broken C2–C3, C4–H5; formed C1–H5
reaction energy 1.11 ± 0.03 eV, barrier 2.76 ± 0.03 eV

CC(C)C/[CH:3]=[C:2](\Cl)[O:1]C>>CC(C)C[C:3]#[C:2]Cl.C[OH:1]
broken O1–C2, C3–H4; formed O1–H4
reaction energy 1.62 ± 0.03 eV, barrier 3.56 ± 0.03 eV

CC(C)[CH2:4]/[CH:3]=[C:2](\Cl)[O:1]C>>CC(C)[CH2:4]/[C:2](Cl)=[CH:3]/[O:1]C
broken O1–C2, C3–C4; formed O1–C3, C2–C4
reaction energy 0.01 ± 0.03 eV, barrier 6.28 ± 0.03 eV

C=CC1=[N:1][CH2:2]C(=O)C1C>>C=CC1=[NH+:1][CH:2]=C([O-])C1C
broken C2–H3; formed N1–H3
reaction energy 0.76 ± 0.03 eV, barrier 2.83 ± 0.03 eV

C=CC1=N[CH2:1][C:2](=O)[CH:3]1C>>C=C/C(N=[CH2:1])=[C:3](\C)[CH:2]=O
broken C1–C2, C3–H4; formed C2–H4
reaction energy 1.02 ± 0.03 eV, barrier 3.04 ± 0.03 eV

C=CC1=NCC(=[O:1])[CH:2]1C>>C=CC1=NCC([OH:1])=[C:2]1C
broken C2–H3; formed O1–H3
reaction energy 0.25 ± 0.03 eV, barrier 3.27 ± 0.03 eV

C=CC1=N[CH2:1]C(=O)[CH:2]1[CH3:3]>>C=CC1=[CH:2]C(=O)[CH:1]=N1.[CH4:3]
broken C1–H4, C2–C3; formed C3–H4
reaction energy 1.05 ± 0.03 eV, barrier 3.58 ± 0.09 eV

C(=[O+]/CO[CH3:3])/[CH:1]1CC[CH2:2]1>>C(/OC[O+]=[CH2:3])=[CH:1]\CC[CH3:2]
broken C1–C2, C3–H4; formed C2–H4
reaction energy 0.42 ± 0.02 eV, barrier 2.08 ± 0.02 eV

COC/[O+]=[CH:1]\[CH:2]1C[CH2:3][CH2:4]1>>COC/[O+]=[CH:1]\[CH2:4][CH:2]1C[CH2:3]1
broken C1–C2, C3–C4; formed C1–C4, C2–C3
reaction energy 0.21 ± 0.02 eV, barrier 3.10 ± 0.09 eV

CCCC(O)([SH:1])[N:2]1CC1>>CCCC(O)([S-:1])[NH+:2]1CC1
broken S1–H3; formed N2–H3
reaction energy 0.57 ± 0.03 eV, barrier 1.26 ± 0.03 eV

CCC[C:1](N1CC1)([OH:2])[SH:3]>>CCC[C:1](N1CC1)=[O:2].[SH2:3]
broken C1–S3, O2–H4; formed S3–H4
reaction energy 0.03 ± 0.03 eV, barrier 1.50 ± 0.03 eV

CCC[C:1](S)([OH:2])[N:3]1CC1>>C1C[NH:3]1.CCC[C:1](S)=[O:2]
broken C1–N3, O2–H4; formed N3–H4
reaction energy 0.22 ± 0.03 eV, barrier 1.62 ± 0.03 eV

CCC[C:1](N1CC1)([OH:2])[SH:3]>>CCC[C:1](N1CC1)=[S:3].[OH2:2]
broken C1–O2, S3–H4; formed O2–H4
reaction energy 0.19 ± 0.03 eV, barrier 1.64 ± 0.03 eV

CC[CH2:1][C:2](S)(N1CC1)[OH:3]>>CC/[CH:1]=[C:2](\S)N1CC1.[OH2:3]
broken C1–H4, C2–O3; formed O3–H4
reaction energy 0.78 ± 0.03 eV, barrier 2.49 ± 0.03 eV

CCCC(O)([SH:1])[N:2]1C[CH2:3]1>>CCCC1(O)[S:1][N:2]1C[CH3:3]
broken S1–H4, N2–C3; formed S1–N2, C3–H4
reaction energy -0.25 ± 0.03 eV, barrier 2.96 ± 0.09 eV